Computed reactions, easiest found (gas phase, no zero-point energy; products apart; closed-shell steps only)

Reactant: C=CC(C)(N)[SiH2]C
Product: C/C=C(\C)N.C=[SiH2]
Barrier: 56.7 ± 0.5 kcal/mol
Reaction energy: +44.5 ± 0.5 kcal/mol

Reactant: C=CC(C)(N)[SiH2]C
Product: C=CC(C)([NH3+])[SiH-]C
Barrier: 59.8 ± 0.5 kcal/mol
Reaction energy: +51.5 ± 0.5 kcal/mol

Reactant: C=CC(C)(N)[SiH2]C
Product: C=C[C@H](C)[Si@H](C)N
Barrier: 63.3 ± 0.5 kcal/mol
Reaction energy: -30.2 ± 0.5 kcal/mol

Reactant: C=CC(C)(N)[SiH2]C
Product: C[C@H]1[Si@@H](C)[C@]1(C)N
Barrier: 63.9 ± 0.5 kcal/mol
Reaction energy: +9.6 ± 0.5 kcal/mol

Reactant: C=CC(C)(N)[SiH2]C
Product: C=[C-]C(C)([NH3+])[SiH2]C
Barrier: 70.2 ± 0.5 kcal/mol
Reaction energy: +69.3 ± 0.5 kcal/mol

Reactant: C=CC(C)(N)[SiH2]C
Product: C[SiH2][C@]1(C)N[C@H]1C
Barrier: 77.4 ± 0.5 kcal/mol
Reaction energy: +7.1 ± 0.5 kcal/mol

Reactant: C=CC(C)(N)[SiH2]C
Product: C=C.C[SiH2]C(C)=N
Barrier: 80.6 ± 2.1 kcal/mol
Reaction energy: +20.2 ± 0.5 kcal/mol

Reactant: CNP(F)[C@](C)(O)[C@@H](O)ON
Product: CNP(F)C(C)(O)C=O.NO
Barrier: 51.4 ± 0.8 kcal/mol
Reaction energy: +13.4 ± 0.8 kcal/mol

Reactant: CC1=CSNCC1=O
Product: C=N.CC(=C=O)C=S
Barrier: 57.2 ± 0.6 kcal/mol
Reaction energy: +33.5 ± 0.6 kcal/mol

Reactant: CC1=CSNCC1=O
Product: CC1=CSNC=C1O
Barrier: 65.7 ± 0.6 kcal/mol
Reaction energy: +13.5 ± 0.6 kcal/mol

Reactant: CC1=CSNCC1=O
Product: CC1(C=S)NCC1=O
Barrier: 66.0 ± 2.1 kcal/mol
Reaction energy: +19.8 ± 0.6 kcal/mol

Reactant: CC1=CSNCC1=O
Product: CC1=CSN2CC12O
Barrier: 70.2 ± 0.6 kcal/mol
Reaction energy: +24.5 ± 0.6 kcal/mol

Reactant: CC1=CSNCC1=O
Product: CC1=C[NH+]([S-])CC1=O
Barrier: 77.5 ± 2.1 kcal/mol
Reaction energy: +20.9 ± 0.6 kcal/mol

Reactant: CC1=CSNCC1=O
Product: CC(C=S)C(=O)C=N
Barrier: 80.8 ± 0.6 kcal/mol
Reaction energy: +12.8 ± 0.6 kcal/mol